Calculated barriers (gas phase, no zero-point energy; machine-learned potential)

CCC(=C=O)C(F)(F)F
  CCC(C(=O)F)=C(F)F   activation energy 2.17 ± 0.03 eV
  O=CC1(C(F)(F)F)CC1   activation energy 2.86 ± 0.09 eV
  C=C.OC#CC(F)(F)F   activation energy 3.28 ± 0.03 eV
  C[C@H]1C(=O)[C@@H]1C(F)(F)F   activation energy 3.34 ± 0.03 eV
  O=C1CCC1C(F)(F)F   activation energy 3.54 ± 0.03 eV
  C=C(C(C)=O)C(F)(F)F   activation energy 3.71 ± 0.03 eV